Computed reactant, transition state and product (gas phase, no zero-point energy; ±0.4 kcal/mol)

CC(=O)CC(C)C → C=C(C)O.C=CC (loss of propene)

Start (Å)
C 0.24 -0.68 2.22
C -0.77 -0.70 1.09
O -1.35 -1.72 0.81
C -1.01 0.57 0.30
C -0.10 0.69 -0.94
C -0.38 -0.42 -1.95
C 1.38 0.75 -0.59
H 0.44 0.32 2.58
H -0.13 -1.31 3.03
H 1.17 -1.11 1.87
H -0.85 1.44 0.94
H -2.05 0.54 -0.03
H -0.37 1.64 -1.41
H 0.25 -0.29 -2.83
H -1.42 -0.42 -2.27
H -0.16 -1.40 -1.52
H 1.58 1.50 0.17
H 1.73 -0.21 -0.21
H 1.97 0.98 -1.47

Saddle point (Å), 59.3 kcal/mol above the start
C 0.40 -0.80 2.03
C -0.71 -0.60 1.05
O -1.08 -1.63 0.35
C -1.19 0.64 0.70
C -0.08 0.68 -1.19
C -0.36 -0.53 -1.84
C 1.32 1.01 -0.76
H 0.69 0.13 2.51
H 0.09 -1.52 2.79
H 1.27 -1.23 1.52
H -0.86 1.52 1.24
H -2.12 0.71 0.17
H -0.71 1.53 -1.41
H 0.49 -1.16 -2.09
H -1.19 -0.57 -2.53
H -0.84 -1.28 -0.77
H 1.35 1.78 0.01
H 1.83 0.12 -0.38
H 1.89 1.37 -1.62

Product (Å), +28.1 kcal/mol from the start
C 0.37 -0.52 2.92
C -0.28 -0.14 1.64
O -0.17 -1.13 0.72
C -0.90 1.02 1.41
C -0.17 0.37 -2.25
C -0.74 -0.81 -2.49
C 1.23 0.57 -1.79
H 0.25 0.26 3.67
H -0.06 -1.45 3.30
H 1.43 -0.70 2.76
H -0.95 1.77 2.19
H -1.37 1.24 0.46
H -0.76 1.27 -2.41
H -0.18 -1.73 -2.36
H -1.76 -0.89 -2.83
H -0.56 -0.84 -0.12
H 1.26 1.11 -0.84
H 1.74 -0.39 -1.66
H 1.80 1.16 -2.51

Bond lengths, start to saddle to product (Å; atoms in order): C4-C5 1.54, 2.20, 3.80; C6-H16 1.09, 1.39, 2.38; O3-H16 2.64, 1.20, 0.96


C#CC[C@]12O[C@@]1(C)[C@@H]2O → C#CCC(=O)/C(C)=C\O

Start (Å)
C -3.47 -1.16 -0.32
C -2.37 -0.99 0.16
C -1.04 -0.75 0.72
C -0.09 -0.20 -0.27
O 0.72 -0.96 -1.20
C 1.30 0.09 -0.38
C 2.55 -0.01 0.39
C 0.33 1.14 -0.82
O 0.25 2.22 0.05
H -4.43 -1.32 -0.74
H -0.63 -1.69 1.11
H -1.11 -0.05 1.55
H 2.59 -0.95 0.93
H 3.42 0.07 -0.26
H 2.59 0.81 1.11
H 0.20 1.35 -1.88
H -0.60 2.65 -0.07

Saddle point (Å), 23.5 kcal/mol above the start
C -3.40 -0.77 -0.53
C -2.38 -0.75 0.11
C -1.12 -0.69 0.86
C 0.04 -0.40 -0.06
O 0.56 -1.26 -0.90
C 1.32 0.28 0.19
C 2.76 -0.04 0.12
C 0.37 1.10 -0.52
O -0.27 2.05 0.26
H -4.30 -0.82 -1.09
H -0.92 -1.65 1.33
H -1.17 0.07 1.63
H 2.96 -1.04 0.49
H 3.15 0.06 -0.89
H 3.28 0.68 0.75
H 0.46 1.31 -1.59
H -1.16 2.15 -0.07

Product (Å), -55.4 kcal/mol from the start
C -2.81 0.05 -0.84
C -2.07 -0.40 -0.00
C -1.16 -0.94 1.00
C 0.28 -1.05 0.49
O 0.82 -2.14 0.49
C 1.01 0.13 -0.03
C 2.27 -0.17 -0.78
C 0.62 1.40 0.14
O -0.45 1.79 0.91
H -3.48 0.42 -1.58
H -1.46 -1.95 1.28
H -1.18 -0.31 1.88
H 2.99 -0.66 -0.12
H 2.08 -0.85 -1.60
H 2.72 0.74 -1.17
H 1.20 2.21 -0.29
H -1.20 2.00 0.34

Changing bonds at start, saddle and product (Å; atoms numbered as listed): C4-C8 1.51, 1.61, 2.50; O5-C6 1.45, 2.03, 2.34


C/C=C(\C=S)CC(N)O → C/C=C(\C=S)CC=O.N (loss of ammonia)

Start (Å)
C -2.20 -0.34 1.83
C -1.04 -0.34 0.89
C -0.45 0.71 0.28
C -0.91 2.06 0.52
S -0.28 3.42 -0.12
C 0.71 0.55 -0.67
C 1.14 -0.87 -1.00
N 2.17 -0.95 -2.02
O 1.65 -1.45 0.19
H -1.89 -0.76 2.79
H -2.62 0.64 2.02
H -2.99 -0.99 1.45
H -0.62 -1.32 0.70
H -1.76 2.17 1.19
H 1.58 1.08 -0.26
H 0.47 1.06 -1.60
H 0.29 -1.44 -1.36
H 1.77 -0.83 -2.94
H 2.86 -0.23 -1.88
H 2.18 -2.20 -0.09

Saddle point (Å), 40.0 kcal/mol above the start
C -2.18 -0.26 1.96
C -1.02 -0.30 1.01
C -0.45 0.73 0.34
C -0.93 2.09 0.51
S -0.31 3.42 -0.19
C 0.72 0.52 -0.58
C 0.94 -0.93 -0.99
N 2.19 -1.02 -1.89
O 1.37 -1.79 -0.04
H -1.86 -0.65 2.93
H -2.61 0.72 2.10
H -2.96 -0.93 1.60
H -0.57 -1.28 0.88
H -1.77 2.22 1.18
H 1.63 0.88 -0.09
H 0.57 1.14 -1.47
H 0.08 -1.28 -1.59
H 2.05 -1.45 -2.80
H 2.73 -0.16 -1.98
H 2.42 -1.73 -0.97

Product (Å), +7.3 kcal/mol from the start
C -2.54 -0.08 2.08
C -1.29 -0.29 1.30
C -0.58 0.60 0.58
C -0.98 2.00 0.50
S -0.20 3.18 -0.30
C 0.68 0.19 -0.14
C 0.66 -1.26 -0.53
N 2.75 -0.59 -2.68
O 1.44 -2.09 -0.13
H -2.37 -0.35 3.13
H -2.91 0.94 2.06
H -3.33 -0.73 1.71
H -0.91 -1.31 1.33
H -1.87 2.26 1.06
H 1.56 0.38 0.47
H 0.79 0.77 -1.06
H -0.15 -1.54 -1.22
H 2.81 -1.10 -3.55
H 3.42 0.16 -2.75
H 3.08 -1.21 -1.95

Bond lengths, start to saddle to product (Å; atoms in order): C7-N8 1.45, 1.55, 3.07; O9-H20 0.96, 1.41, 2.60; N8-H20 2.29, 1.18, 1.01